Lowest calculated barriers found (electronic energies, gas phase; products apart)

reactant: S=C1SCN(C2CO2)S1
product: O=CCN1CSC(=S)S1
barrier: 49.9 ± 0.7 kcal/mol
reaction energy: -18.7 ± 0.6 kcal/mol

reactant: S=C1SCN(C2CO2)S1
product: S=C1SC/N=C\OCS1
barrier: 58.7 ± 0.7 kcal/mol
reaction energy: -9.7 ± 0.6 kcal/mol

reactant: S=C1SCN(C2CO2)S1
product: CC(=O)N1CSC(=S)S1
barrier: 60.2 ± 2.1 kcal/mol
reaction energy: -40.1 ± 0.6 kcal/mol

reactant: S=C1SCN(C2CO2)S1
product: S=C(S)SC/N=C1/CO1
barrier: 70.8 ± 0.7 kcal/mol
reaction energy: +10.6 ± 0.6 kcal/mol

reactant: S=C1SCN(C2CO2)S1
product: S=CSN(C=S)C1CO1
barrier: 71.0 ± 0.6 kcal/mol
reaction energy: +12.2 ± 0.7 kcal/mol

reactant: S=C1SCN(C2CO2)S1
product: S=C(S)S/C=N/C1CO1
barrier: 73.1 ± 0.6 kcal/mol
reaction energy: +5.4 ± 0.6 kcal/mol

reactant: CN=C=C=NC=N
product: C#N.C/N=C/C#N
barrier: 15.6 ± 0.5 kcal/mol
reaction energy: -34.0 ± 0.5 kcal/mol

reactant: CN=C=C=NC=N
product: C#N.C/N=C\C#N
barrier: 15.7 ± 0.5 kcal/mol
reaction energy: -34.4 ± 0.5 kcal/mol

reactant: CN=C=C=NC=N
product: C=[N+]=C=C[N-]C=N
barrier: 41.0 ± 0.5 kcal/mol
reaction energy: -1.8 ± 0.5 kcal/mol